Easiest reactions found, calculated (gas phase, no zero-point energy; products apart; ±2 kJ/mol)

From C/C=N/COCC

| product | barrier (kJ/mol) | reaction energy (kJ/mol) | kind |
|---|---|---|---|
| C=NCC.CC=O | 197 | 43 | loss of acetaldehyde |
| C=CN=C.CCO | 312 | 88 | loss of ethanol |